Computed reactions and their energies (gas phase, no zero-point energy; reactants and products apart; closed-shell steps only)

{"reactant": "CNC[C@H](N)[C@H](C)C(N)=O", "reactions_kj_mol": [{"product": "CNC[C@H](N)[C@H](C)C(=N)O", "reaction_energy": 56, "error": 3, "type": "[1,3] hydrogen shift"}, {"product": "C[C@@H]1C(=O)N(C)C[C@@H]1N.N", "reaction_energy": -4, "error": 3, "type": "loss of ammonia"}]}

{"reactant": "C/C(=C\\Br)C(=S)N/C=C\\O", "reactions_kj_mol": [{"product": "C[C@H]1C(=S)N[C@H](C=O)[C@@H]1Br", "reaction_energy": -89, "error": 3}, {"product": "C/C(=C\\Br)C1NC=COS1", "reaction_energy": 93, "error": 3}, {"product": "C[C@H]1C(=S)NC=CO[C@@H]1Br", "reaction_energy": -13, "error": 3}, {"product": "C/C([C]SC(O)C=N)=C\\Br", "reaction_energy": 205, "error": 3, "type": "[2,3] sigmatropic shift"}, {"product": "C[C@H]1C(=S)N(/C=C\\O)[C@@H]1Br", "reaction_energy": 12, "error": 3}, {"product": "C/C(=C\\Br)C([S-])/[NH+]=C/C=O", "reaction_energy": 143, "error": 3, "type": "[1,5] hydrogen shift"}]}

{"reactant": "FC(F)(F)O[C@H]1O[C@@H]1Oc1ccccc1", "reactions_kj_mol": [{"product": "O=CC(Oc1ccccc1)OC(F)(F)F", "reaction_energy": -60, "error": 4}, {"product": "O=C(COC(F)(F)F)Oc1ccccc1", "reaction_energy": -138, "error": 4}, {"product": "FC(F)(F)O[C@@]12O[C@@H]1OC1=CCC=C[C@@H]12", "reaction_energy": 71, "error": 4}, {"product": "O=C1OC1OC(F)(F)F.c1ccccc1", "reaction_energy": 34, "error": 4}]}

{"reactant": "CO.CS(=O)(=O)C1CO1", "reactions_kj_mol": [{"product": "COCOCS(C)(=O)=O", "reaction_energy": -112, "error": 3}, {"product": "C.COS(=O)(=O)C1CO1", "reaction_energy": -28, "error": 3}]}

{"reactant": "C=C(S)NO.FC1C=NNC1", "reactions_kj_mol": [{"product": "C[C@](S)(NO)[C@@H]1N=NC[C@H]1F", "reaction_energy": -103, "error": 3, "type": "addition"}]}

{"reactant": "CC(C)(O)C(C)(O)CS", "reactions_kj_mol": [{"product": "C=C(C)C(C)(O)CS.O", "reaction_energy": 79, "error": 3, "type": "loss of water"}, {"product": "C=S.CC(O)C(C)(C)O", "reaction_energy": 125, "error": 3}, {"product": "C.CC(=O)C(C)(O)CS", "reaction_energy": 31, "error": 3, "type": "loss of methane"}, {"product": "C.CC(C)(O)C(=O)CS", "reaction_energy": 45, "error": 3, "type": "loss of methane"}, {"product": "CC(=O)CS.CC(C)O", "reaction_energy": 66, "error": 3}]}

{"reactant": "C[C@H]1P2C[C@@]12O", "reactions_kj_mol": [{"product": "C=C(O)/P=C/C", "reaction_energy": -20, "error": 2}, {"product": "C=P/C(O)=C\\C", "reaction_energy": -14, "error": 2}, {"product": "C/C=C1\\CP1O", "reaction_energy": -52, "error": 2}, {"product": "CC1C(=O)P1C", "reaction_energy": -17, "error": 2}, {"product": "CCP1CC1=O", "reaction_energy": -9, "error": 2}]}

{"reactant": "[C]1C=P[SiH2]O1", "reactions_kj_mol": [{"product": "O=C=CP=[SiH2]", "reaction_energy": -36, "error": 8, "type": "ring opening"}, {"product": "C1=PC12O[SiH2]2", "reaction_energy": 26, "error": 8}, {"product": "C1=P[Si@H]2O[C@@H]12", "reaction_energy": -23, "error": 8}]}

{"reactant": "C=C(C)/C=N\\Cl.CC(Cl)N(C)P", "reactions_kj_mol": [{"product": "CC(Cl)N(C)PC(C)(C)/C=N\\Cl", "reaction_energy": -101, "error": 4, "type": "addition"}]}

{"reactant": "CCC#CC#CN", "reactions_kj_mol": [{"product": "CCC#CC=C=N", "reaction_energy": -34, "error": 2}, {"product": "CCC=C=C=C=N", "reaction_energy": -3, "error": 2, "type": "[1,5] hydrogen shift"}, {"product": "CC=C=C=C=CN", "reaction_energy": 19, "error": 2, "type": "[1,5] hydrogen shift"}, {"product": "C=C(C)C#C[C]N", "reaction_energy": 61, "error": 2, "type": "[1,2] shift of a group"}, {"product": "C#CC#CN.C=C", "reaction_energy": 127, "error": 2, "type": "loss of ethylene"}]}

{"reactant": "O=C(C#CN1CC1)C(F)=S", "reactions_kj_mol": [{"product": "O=C1C2=C=NCCSC12F", "reaction_energy": 4, "error": 3}, {"product": "[O-]C1=C2CCN=C2[S+]=C1F", "reaction_energy": -169, "error": 9}, {"product": "OC(=C=C1C2CN12)C(F)=S", "reaction_energy": 73, "error": 3}]}

{"reactant": "C=C[C@H]1C[C@H]2CO[C@]1(S)C2=S", "reactions_kj_mol": [{"product": "C/C=C/CC1COC(=S)C1=S", "reaction_energy": -29, "error": 3}, {"product": "C=C[C@H]1C[C@@H](CO)C(=S)C1=S", "reaction_energy": -7, "error": 3}, {"product": "C=C[C@H]1C[C@H]2C=[O+][C@]1(S)[C@H]2[S-]", "reaction_energy": 137, "error": 3, "type": "hydrogen shift"}, {"product": "C=C[C@H]1C[C@H]2CO[C@@]13S[C@@]23S", "reaction_energy": 261, "error": 3}, {"product": "C=CCCC1COC(=S)C1=S", "reaction_energy": -16, "error": 3}, {"product": "C=C[C@H]1C[C@H](C=S)COC1=S", "reaction_energy": 4, "error": 3}]}